Isomers by computed energy, kcal/mol (electronic energies, gas phase; best shapes found; ±0.6 kcal/mol)

isomer,energy
C[C@@H](N)/C=C/[C@@H](N)O,0.0
C[C@@H](N)C[C@@H]1O[C@@H]1N,9.0
C[C@@H]([NH3+])/[C-]=C/[C@@H](N)O,65.9

isomer,energy
CPC1NCS1,0.0
CP/C=[NH+]\C[S-],16.6
CP/C=[NH+]/C[S-],17.1

isomer,energy
C[C@H]1[C@H](C)SC[C@@H]1O,0.0
CCC(C)SCC=O,10.9
CS[C@@H](C)[C@H](C)C=O,11.7
C=C(O)[C@@H](C)[C@H](C)S,14.3
C=C[C@H](C)[C@@H](O)CS,20.0

isomer,energy
C=NC(O)(C=O)N/C(C)=N/C,0.0
C=N/C(C)=N\C(O)(CO)N=C,14.8
C=NC1(O)CON(C)C(C)=N1,33.5
C=NC(=O)CON(C)C(C)=N,40.1